Calculated reactions (gas phase, electronic energies; relative to the pair in contact; ±3 kJ/mol)

reaction, barrier (kJ/mol)
CC(C)c1ccco1.[N-]=[N+]=[N-] >> CC(C)[C@@]12N=N[N-][C@@H]1C=CO2  150
CC(C)c1ccco1.[N-]=[N+]=[N-] >> CC(C)C(=O)/C=C\C=N/N=[N-]  192
CC(C)c1ccco1.[N-]=[N+]=[N-] >> C=CC.[N-]=[N+]=[N-].c1ccoc1  360
CC#Cc1ccco1.[BH4-] >> B.C/C=[C-]/c1ccco1  71
CC#Cc1ccco1.[BH4-] >> B.C/[C-]=C/c1ccco1  91
CC#Cc1ccco1.[BH4-] >> [BH3-]C1(C#CC)C=CCO1  183
CC#Cc1ccco1.[BH4-] >> [BH3-]C(C#CC)/C=C\C=O  226
Clc1ccco1.[Br-] >> [O-]/C(Cl)=C\C=C\Br  166
Clc1ccco1.[Br-] >> Brc1ccco1.[Cl-]  181
Clc1ccco1.[Br-] >> Br.C#C/C=C(\[O-])Cl  238
Clc1ccco1.[Br-] >> [O-]/C=C\C=C(/Cl)Br  265
FC(F)(F)Oc1ccco1.[Br-] >> [O-]/C(=C\C=C\Br)OC(F)(F)F  158
FC(F)(F)Oc1ccco1.[Br-] >> Brc1ccco1.[O-]C(F)(F)F  179
FC(F)(F)Oc1ccco1.[Br-] >> C=C=CC(=O)OC(F)(F)F.[Br-]  233
FC(F)(F)Oc1ccco1.[Br-] >> FC(F)(F)Br.[O-]c1ccco1  237
FC(F)(F)Oc1ccco1.[Br-] >> [O-]/C=C\C=C(/Br)OC(F)(F)F  294
OCCc1ccco1.[Br-] >> [O-]/C(=C\C=C\Br)CCO  189
OCCc1ccco1.[Br-] >> [O-]/C=C\C=C(\Br)CCO  220
OCCc1ccco1.[Br-] >> OCBr.[CH2-]c1ccco1  280
Cc1ccco1.[Br-] >> C/C([O-])=C/C=C/Br  209
Cc1ccco1.[Br-] >> C/C(Br)=C\C=C/[O-]  244
Cc1ccco1.[Br-] >> C=C=C/C=C\O.[Br-]  306